Isomers, calculated energies in kcal/mol (gas phase, no zero-point energy; best shapes found; ±0.6 kcal/mol)

isomer,energy
COP(=O)(/C=C\Cl)OC,0.0
COP(O)(=C=CCl)OC,43.1
COP1(O)(/C=C\Cl)CO1,48.1

---

isomer,energy
CC(C=O)c1cccs1,0.0
CO/C=C\c1cccs1,15.7
COC=C=C1CC=CS1,50.3